Computed reactions and their energies (electronic energies, gas phase; reactants and products apart; closed-shell steps only)

Reactions of C/C(=C\Br)NO.N/C(S)=C1\CO1
→ C[C@](CBr)(NO)[C@@]1(C(N)=S)CO1: reaction energy -239 ± 4 kJ/mol  (addition)
→ C/C(=N/O)[C@H](Br)[C@@](N)(S)[C@H]1CO1: reaction energy -183 ± 4 kJ/mol  (addition)
→ C/C(=N/O)[C@H](Br)[C@]1([C@H](N)S)CO1: reaction energy -204 ± 4 kJ/mol  (addition)

Reactions of O[C@@]1(F)[C@H]2N[C@H]21.S=CCC1=CC1
→ F[C@]1(OC2(CC=S)CC2)[C@H]2N[C@H]21: reaction energy -164 ± 4 kJ/mol  (addition)

Reactions of CC#CC(C)(C)CC
→ C=C.CC=C=C(C)C: reaction energy 115 ± 1 kJ/mol  (loss of ethylene)
→ C#CC.C=C(C)CC: reaction energy 110 ± 1 kJ/mol
→ CC#CCC(C)CC: reaction energy 4 ± 1 kJ/mol

Reactions of C[C@]12CS[C@@]1(C)N2F
→ CC1=NC(C)(F)SC1: reaction energy -330 ± 2 kJ/mol
→ C=C(C)N(F)C(C)=S: reaction energy -52 ± 2 kJ/mol
→ CC1=NC1(C)CSF: reaction energy -105 ± 2 kJ/mol
→ CC1=CSC1(C)NF: reaction energy -38 ± 2 kJ/mol

Reactions of C/C(F)=C1\CC(O)SN1
→ CC(F)/C(CC=O)=[NH+]/[S-]: reaction energy 15 ± 3 kJ/mol
→ C/C(F)=C(\CC=O)NS: reaction energy 29 ± 3 kJ/mol
→ CC(F)C(=N)CC(O)=S: reaction energy -72 ± 3 kJ/mol
→ CC(O)(F)C(=N)CC=S: reaction energy -38 ± 3 kJ/mol
→ C/C(F)=C1\C=CSN1.O: reaction energy 37 ± 3 kJ/mol  (loss of water)
→ C=C=C1CC(O)SN1.F: reaction energy 127 ± 3 kJ/mol  (loss of hydrogen fluoride)
→ C[C@]1(F)[C@H]2C[C@@H](O)SN21: reaction energy 47 ± 3 kJ/mol

Reactions of C/N=C/C1CCOC(=N)C1=O
→ C/N=C/[C@H]1CCOC2=N[C@]21O: reaction energy 196 ± 3 kJ/mol
→ C=N[C@H]1[C@@H]2CCOC(=N)[C@@]21O: reaction energy 77 ± 3 kJ/mol

Reactions of CC/C(C)=C/C(C)=C\F
→ C=C(/C=C(/C)CF)CC: reaction energy 7 ± 3 kJ/mol  ([1,5] hydrogen shift)
→ CC[C@]1(C)C=C(C)[C@@H]1F: reaction energy 21 ± 3 kJ/mol  (ring closure (ring of 4))

Reactions of CSC(C)=C=C(C)[SiH3]
→ C=[S+][C-](C)/C=C(\C)[SiH3]: reaction energy 88 ± 2 kJ/mol  ([1,4] hydrogen shift)
→ C=S.CC#CC(C)[SiH3]: reaction energy 131 ± 2 kJ/mol
→ CC(=S)/C(C)=C(/C)[SiH3]: reaction energy -51 ± 2 kJ/mol  ([1,3] shift of a group)